Easiest reactions found, calculated (gas phase, no zero-point energy; relative to separate molecules; closed-shell steps only; ±0.7 kcal/mol)

{
  "reactant": "CC#CNCS.CC(C)CSN",
  "reactions_kcal_mol": [
    {
      "product": "C/C(=[C-]/[NH2+]CS)C(C)(C)CSN",
      "barrier": 76.0,
      "reaction_energy": 19.1,
      "type": "addition"
    }
  ]
}

{
  "reactant": "CSC1PS1.PC1OCO1",
  "reactions_kcal_mol": [
    {
      "product": "CS[C@@H]([S-])P[O+]1CO[C@H]1P",
      "barrier": 44.4,
      "reaction_energy": 37.0
    },
    {
      "product": "CS[C@@H]([S-])P[O+]1CO[C@@H]1P",
      "barrier": 47.5,
      "reaction_energy": 41.9
    }
  ]
}